Computed barriers and reaction energies (electronic energies, gas phase; ±2 kJ/mol)

C[C@:1]1(CO)[C@@H:2]2[CH2:3][N:4]12>>C/[C:1](CO)=[N:4]/[CH:2]=[CH2:3]
broken C1–C2, C3–N4
Ea = 152 kJ/mol, ΔE -111 kJ/mol

C[C@:1]1(CO)[C@@H:2]2[CH2:3][N:4]12>>C/[C:1](CO)=[CH:2]\[N:4]=[CH2:3]
broken C1–N4, C2–C3
Ea = 157 kJ/mol, ΔE -110 kJ/mol

C[C@]1(CO)[C@@H:1]2C[N:2]12>>CC1(CO)[C-:1]2C[NH+:2]12
broken C1–H3; formed N2–H3
Ea = 232 kJ/mol, ΔE +156 kJ/mol